Loss of methane, calculated (gas phase, no zero-point energy; closed-shell steps only; machine-learned potential)

(barrier; kcal/mol)
CC(=O)C/C(CF)=N\N → C.O=C1CC(CF)=NN1: 75.3 ± 0.6
COC(C)(N)N(C)N → C.COC(=N)N(C)N: 78.7 ± 0.6
CCC1=C(C)CC=N1 → C.C=C1CC=NC1=C: 81.3 ± 2.1
CC(C)(N)C1=NC1 → C.C/C(N)=C1C=N\1: 83.4 ± 2.1
CC1=CN[C@@H](C)[C@@H]1CF → C.Cc1c[nH]cc1CF: 84.3 ± 2.1
CC(C)(O)C(Cl)CN → C.CC(=O)C(Cl)CN: 89.1 ± 0.6
C/C(O)=C(\S)CC(C)P → C.CC(P)CC(S)=C=O: 89.7 ± 0.6
C=C(OCF)C(C)OC → C.C=C(OCF)C(C)=O: 92.3 ± 2.1
CN[C@@]1(NCN)C[C@H](C)N1 → C.CNC1(NCN)CC=N1: 92.9 ± 2.1
CCC/C(N)=C1\NC1C → C.CCCC(=N)C1=CN1: 99.4 ± 0.6
C#C[C@@H](Br)[C@@](C)(O)NC → C.C#CC(Br)/C(O)=N\C: 102.3 ± 0.6
CC(=N)C(=N)C(C)O → C.CC(O)C(=N)C#N: 104.2 ± 0.6